Isomers, calculated energies in kcal/mol (gas phase, no zero-point energy; best shapes found; ±0.7 kcal/mol)

COC(F)(C=S)CC=O < COC(F)(C=O)CC=S < CO[C@@]1(F)C[C@H]2O[C@@H]1S2
0.0, 0.8, 9.5

CN[C@@H](NC(C)=O)[C@@H](F)S < CN[C@@H](/N=C(\C)O)[C@@H](F)S < C=C(O)N[C@H](NC)[C@@H](F)S < C[NH2+][C@@H](/N=C(/C)[O-])[C@@H](F)S
0.0, 14.3, 25.1, 31.5